Lowest calculated barriers found (electronic energies, gas phase; reactants and products apart; closed-shell steps only; from a machine-learned potential, ±3 kJ/mol)

Reactions of CC(N(C)N)P(O)C#N
→ C=CN(C)N.N=C=PO: barrier 245 kJ/mol, reaction energy +219 kJ/mol
→ C/N=C(\C)P(O)C#N.N: barrier 270 kJ/mol, reaction energy -56 kJ/mol  (loss of ammonia)
→ C=NC(C)P(O)C#N.N: barrier 317 kJ/mol, reaction energy -35 kJ/mol  (loss of ammonia)

Reactions of C=C(Cl)OCC.CCC1N=C1P
→ CCO[C@](C)(Cl)N1C(=P)[C@H]1CC: barrier 93 kJ/mol, reaction energy -121 kJ/mol  (addition)
→ CCO[C@](C)(Cl)[C@@]1(P)N=C1CC: barrier 160 kJ/mol, reaction energy -125 kJ/mol  (addition)
→ CCOC(Cl)CN1C(P)=C1CC: barrier 173 kJ/mol, reaction energy +28 kJ/mol  (addition)
→ CCOC(C)(Cl)N1C(P)=C1CC: barrier 181 kJ/mol, reaction energy -3 kJ/mol  (addition)

Reactions of CCC(N)C=C=CCO
→ C=C.N/C=C/C=C\CO: barrier 230 kJ/mol, reaction energy +37 kJ/mol  (loss of ethylene)
→ CC[C@H]1N[C@H]1/C=C/CO: barrier 246 kJ/mol, reaction energy -7 kJ/mol
→ CCC([NH3+])C#C[CH-]CO: barrier 253 kJ/mol, reaction energy +231 kJ/mol  ([1,3] hydrogen shift)
→ C=CC#CC(N)CC.O: barrier 298 kJ/mol, reaction energy +39 kJ/mol  (loss of water)
→ CC[C@H](N)/C=C\[C@@H]1CO1: barrier 310 kJ/mol, reaction energy +7 kJ/mol
→ C=C=CC(N)CC.C=O: barrier 359 kJ/mol, reaction energy +82 kJ/mol  (loss of formaldehyde)
→ CC.N=CC=C=CCO: barrier 438 kJ/mol, reaction energy +66 kJ/mol  (loss of ethane)

Reactions of CCC(C)(C)/N=C/S
→ CCC(C)(C)NC=S: barrier 114 kJ/mol, reaction energy -44 kJ/mol  ([1,3] hydrogen shift)
→ C=C.CC(C)=NCS: barrier 256 kJ/mol, reaction energy +120 kJ/mol  (loss of ethylene)
→ CCC(C)(C)N=C=S.[H][H]: barrier 323 kJ/mol, reaction energy +47 kJ/mol  (loss of hydrogen)